Isomers by computed energy, kcal/mol (electronic energies, gas phase; best shapes found; machine-learned potential, ±0.6 kcal/mol)

| isomer | energy |
|---|---|
| CP(C)C/C=C/C=O | 0 |
| CP(C)C1CC=CO1 | 4 |
| CP(C)/C=C/CC=O | 5 |
| CP(C)/C=C/C=C/O | 7 |

---

| isomer | energy |
|---|---|
| COC(Br)=C(CO)CO | 0 |
| CO/C(CO)=C(\Br)CO | 2 |
| CO[C@@]1([C@@H](Br)CO)CO1 | 4 |
| CO[C@@H](CO)[C@]1(Br)CO1 | 12 |

---

| isomer | energy |
|---|---|
| C=C=C(CC)C(=O)CC | 0 |
| C#C/C(CC)=C(\O)CC | 10 |
| C=C1/C(=C(/O)CC)C1C | 25 |

---

| isomer | energy |
|---|---|
| CC(=O)N/C=C/C(C=O)S(C)(=O)=O | 0 |
| CC(=O)N[C@@H]1[C@@H](C=O)[C@@H]1S(C)(=O)=O | 5 |
| C=S1(=O)OC(O)C1/C=C/NC(C)=O | 49 |

---

| isomer | energy |
|---|---|
| COCOCOCC(=O)O | 0 |
| COCOCOC(=O)CO | 4 |
| COCOCOC=C(O)O | 29 |

---

| isomer | energy |
|---|---|
| O=C[C@@H]1CC(=O)O[C@@H](CF)C1 | 0 |
| O=C[C@@H]1CC(=O)O[C@H](CF)C1 | 0 |
| O=CC(/C=C/CF)CC(=O)O | 5 |
| O=C(O)CC(/C=C/CF)=C\O | 6 |
| O=C[C@@H]1C=C(O)O[C@@H]1CCF | 21 |
| OC1=C[C@@H](/C=C/CF)[C@H](O)O1 | 25 |

---

| isomer | energy |
|---|---|
| C=C(C)COCOCOC(C)=O | 0 |
| C/C=C/COCOCOC(C)=O | 2 |
| CC(=O)OCOCOCC1CC1 | 9 |

---

| isomer | energy |
|---|---|
| ClC1C=CCO1 | 0 |
| O=C/C=C/CCl | 0 |
| C=CC(Cl)C=O | 5 |
| C=C/C(Cl)=C\O | 9 |
| O[C@@H]1C=C[C@H]1Cl | 18 |

---

| isomer | energy |
|---|---|
| COCCP(C)CO | 0 |
| COCOCP(C)C | 4 |
| [CH2-][OH+]COCP(C)C | 90 |

---

| isomer | energy |
|---|---|
| C=C(O)C(=S)NCBr | 0 |
| C=C(O)C1(Br)NCS1 | 23 |
| C=C(O)/C(Br)=[NH+]/C[S-] | 47 |
| C=C(O)/C(Br)=[NH+]\C[S-] | 49 |